Ring closure (ring of 4), calculated (gas phase, electronic energies; machine-learned potential, ±0.6 kcal/mol)

barrier, reaction energy in kcal/mol
- C=CC(Cl)=C(CC)CC → CCC1(CC)CC=C1Cl: 45.6, 8.0
- C=C/C(CC)=C(\Br)NC → CCC1=CCC1(Br)NC: 43.5, 3.2
- C=CC(=C=C(C=C)N=O)CO → C=C/C(N=O)=C1/CC=C1CO: 30.3, -8.3
- C=C(C)/C(=C/Cl)C(C)Cl → CC1=C([C@@H](C)Cl)[C@@H](Cl)C1: 35.4, -0.2
- C=C/C(C)=C(/C)C(C)CCC → CCC[C@@H](C)[C@]1(C)CC=C1C: 45.3, 7.0
- C=C(/C=C/ON)C(C)=O → CC(=O)C1=CC(ON)C1: 36.7, 9.8